Calculated reactions, lowest barriers found (gas phase, electronic energies; products apart; closed-shell steps only; from a machine-learned potential, ±3 kJ/mol)

**C=C(N)N(C)/N=C(/N)SC**

| product | barrier (kJ/mol) | reaction energy (kJ/mol) | kind |
|---|---|---|---|
| C=C(N)N(C)N=C=N.CS | 261 | +124 | loss of methanethiol |

**C[C@H]1CC(C)(C)[C@H](S)CO1**

| product | barrier (kJ/mol) | reaction energy (kJ/mol) | kind |
|---|---|---|---|
| CC(C)CC(C)OCC=S | 315 | +102 |  |